Calculated reactions and barriers (gas phase, electronic energies; relative to separate molecules; products apart, ions in contact; closed-shell steps only; machine-learned potential)

C/[C:2](BO)=N\[CH3:1].C1C[CH:3]=[N:4]S1 → C[C:2](BO)(N=[CH2:1])[N:4]1SCC[CH2:3]1 (addition): broken C1-H5; formed C2-N4, H5-C3; Ea = 41.3 ± 0.8 kcal/mol   energy change -0.1 ± 0.8 kcal/mol

---

CC[C:1](C)(/C(=C\[NH2:3])C(F)=S)[OH:2] → CC/[C:1](C)=C(\C=[NH:3])C(F)=S.[OH2:2] (loss of water): broken C1-O2, N3-H4; formed O2-H4; Ea = 34.2 ± 0.8 kcal/mol   energy change 19.8 ± 0.8 kcal/mol

---

C=C(C)C1(Br)CC[NH:1]C1=[CH2:2] → C=C(C)C1(Br)CC[N:1]=C1[CH3:2] ([1,3] hydrogen shift): broken N1-H3; formed C2-H3; Ea = 66.2 ± 0.7 kcal/mol   energy change -8.8 ± 0.7 kcal/mol

C=C(C)C1(Br)CC[NH:1]C1=[CH2:2] → C=C(C)C1(Br)CC[NH2+:1]C1=[CH-:2] ([1,3] hydrogen shift): broken C2-H3; formed N1-H3; Ea = 75.7 ± 0.7 kcal/mol   energy change 63.6 ± 0.7 kcal/mol

C=C(C)[C:1]1([Br:2])C(=[CH2:4])NC[CH2:3]1 → C=C(C)[C:1]1=C([CH3:4])NC[CH:3]1[Br:2] (rearrangement): broken C1-Br2, C3-H5; formed Br2-C3, C4-H5; Ea = 93.1 ± 2.1 kcal/mol   energy change -5.4 ± 0.7 kcal/mol

---

C[CH:3]1C=[N:4]N1.Cl/[C:1](Br)=[C:2]1\CO1 → C[C:3]1=C[N:4]([C@:1](Cl)(Br)[C@@H:2]2CO2)N1 (addition): broken C3-H5; formed C1-N4, C2-H5; Ea = 38.5 ± 0.8 kcal/mol   energy change -28.7 ± 0.8 kcal/mol

Br/[C:2](=C1/[CH2:3][O:4]1)[Cl:1].CC1N[N:6]=[CH:5]1 → C[C@@H]1N[NH:6][C@H:5]1[C@:2]1(Br)/C(=[CH:3]\[Cl:1])[O:4]1 (two become one): broken Cl1-C2, C3-O4, C3-H7; formed Cl1-C3, C2-O4, C2-C5, H7-N6; Ea = 49.4 ± 0.8 kcal/mol   energy change -24.6 ± 0.8 kcal/mol

---

CC[CH:1]([CH3:2])[CH2:3]C(NC)=[O:4] → CC[CH:1]=[CH2:2].CNC(=[CH2:3])[OH:4] (fragmentation): broken C1-C3, C2-H5; formed O4-H5; Ea = 72.1 ± 0.6 kcal/mol   energy change 48.7 ± 0.6 kcal/mol

CCC(C)[CH2:1][C:2](=O)[NH:3]C → CCC(C)[CH3:1].C[N:3]=[C:2]=O (fragmentation): broken C1-C2, N3-H4; formed C1-H4; Ea = 86.0 ± 0.6 kcal/mol   energy change 18.3 ± 0.6 kcal/mol

CCC(C)C[C:1](=[O:2])[NH:3][CH3:4] → CCC(C)C[C:1][OH:2].[NH:3]=[CH2:4] (fragmentation): broken C1-N3, C4-H5; formed O2-H5; Ea = 106.0 ± 0.6 kcal/mol   energy change 96.2 ± 0.6 kcal/mol

CC(C[CH3:1])C[C:2](=O)[NH:3]C → CC(C[CH2:1][NH:3]C)C[CH:2]=O (rearrangement): broken C1-H4, C2-N3; formed C1-N3, C2-H4; Ea = 107.5 ± 2.1 kcal/mol   energy change 26.8 ± 0.6 kcal/mol

---

NC(O)C1=C[NH:1][O:2]1 → NC(O)C(C=[NH:1])=[O:2] (ring opening): broken N1-O2; Ea = 18.9 ± 0.5 kcal/mol   energy change -59.7 ± 0.5 kcal/mol

C1=C([CH:2]([NH2:1])[OH:3])ON1 → C1=C([CH:2]=[O:3])ON1.[NH3:1] (loss of ammonia): broken N1-C2, O3-H4; formed N1-H4; Ea = 41.4 ± 0.5 kcal/mol   energy change 9.8 ± 0.5 kcal/mol

NC(O)[C:1]1=[CH:2]NO1 → N[C@H](O)[C@@H:1]1ON[C:2]1 ([1,2] hydrogen shift): broken C2-H3; formed C1-H3; Ea = 59.9 ± 0.5 kcal/mol   energy change 25.4 ± 0.5 kcal/mol

NC(O)[C:1]1=[CH:2]NO1 → N[C@@H](O)[C@@H:1]1ON[C:2]1 ([1,2] hydrogen shift): broken C2-H3; formed C1-H3; Ea = 60.8 ± 0.5 kcal/mol   energy change 26.7 ± 0.5 kcal/mol

---

C/C([OH:1])=[CH:2]\NO.C[CH:3]1[SiH2][O:4]1 → CC(=[O:1])[C@H:2](NO)[C@@H:3](C)[SiH2][OH:4] (two become one): broken O1-H5, C3-O4; formed C2-C3, H5-O4; Ea = 21.8 ± 0.7 kcal/mol   energy change -67.3 ± 0.7 kcal/mol

C/C(=C\NO)[OH:1].CC1O[SiH2:2]1 → C/C(=C\NO)[O:1][Si@H:2]1O[C@H]1C.[H:3][H:4] (exchange): broken O1-H3, Si2-H4; formed O1-Si2, H3-H4; Ea = 30.1 ± 0.7 kcal/mol   energy change -19.5 ± 0.7 kcal/mol

C/[C:1](O)=[CH:2]\NO.CC1O[SiH2:3]1 → C[C@@H]1O[Si@H:3]1[C@H:2](NO)[C@@H:1](C)O (addition): broken Si3-H4; formed C1-H4, C2-Si3; Ea = 31.2 ± 0.8 kcal/mol   energy change -28.5 ± 0.7 kcal/mol

---

C(=[NH:1])[N:2]1CC[C@@H]2C[CH2:3][C@H:4]1C2 → C(/[NH2:1])=[N:2]\CCC1C[CH:3]=[CH:4]C1 (rearrangement): broken N2-C4, C3-H5; formed N1-H5; Ea = 68.1 ± 0.7 kcal/mol   energy change 12.5 ± 0.7 kcal/mol

C1C[C@H]2C[C@@H]1CC[N:3]2[CH:2]=[NH:1] → C1C[C@H]2C[C@@H]1CC[NH:3]2.[N:1]#[CH:2] (loss of hydrogen cyanide): broken N1-H4, C2-N3; formed N3-H4; Ea = 68.5 ± 0.7 kcal/mol   energy change 16.8 ± 0.7 kcal/mol

C(=[NH:1])[N:2]1[C@H]2CC[C@H](C2)[CH2:4][CH2:3]1 → C(/[NH2:1])=[N:2]\[C@H]1CC[C@@H]([CH:4]=[CH2:3])C1 (rearrangement): broken N2-C3, C4-H5; formed N1-H5; Ea = 78.0 ± 2.1 kcal/mol   energy change 12.6 ± 0.7 kcal/mol

---

CCC(N)(CC[NH2:3])[CH:2]=[CH2:1] → CC[C@@]1(N)CC[NH:3][C@@H:2]1[CH3:1] (rearrangement): broken N3-H4; formed C1-H4, C2-N3; Ea = 53.6 ± 0.6 kcal/mol   energy change -16.3 ± 0.7 kcal/mol

NCC[C:2](N)(C=[CH2:1])[CH2:3][CH3:4] → NCC/[C:2](N)=C\[CH3:1].[CH2:3]=[CH2:4] (loss of ethylene): broken C2-C3, C4-H5; formed C1-H5; Ea = 60.3 ± 0.6 kcal/mol   energy change 19.3 ± 0.6 kcal/mol

C=CC(N)(CC)[CH2:1][CH2:2][NH2:3] → C=CC(N)(CC)[CH:1]=[CH2:2].[NH3:3] (loss of ammonia): broken C1-H4, C2-N3; formed N3-H4; Ea = 72.4 ± 0.6 kcal/mol   energy change 13.7 ± 0.6 kcal/mol

NCCC(N)(C[CH3:3])[CH:2]=[CH2:1] → NCC[C@]1(N)C[CH2:3][C@@H:2]1[CH3:1] (rearrangement): broken C3-H4; formed C1-H4, C2-C3; Ea = 97.1 ± 0.6 kcal/mol   energy change -0.2 ± 0.6 kcal/mol

C=C[C:1](CCN)([NH2:2])[CH2:3]C → C=C[C:1](CCN)=[NH:2].C[CH3:3] (loss of ethane): broken C1-C3, N2-H4; formed C3-H4; Ea = 101.3 ± 0.6 kcal/mol   energy change 10.4 ± 0.6 kcal/mol

C=[CH:1][C:2](CC)(CCN)[NH2:3] → C=[CH2:1].CC[C:2](CCN)=[NH:3] (loss of ethylene): broken C1-C2, N3-H4; formed C1-H4; Ea = 103.7 ± 0.6 kcal/mol   energy change 16.3 ± 0.6 kcal/mol

---

SNC(CN=C=[NH:1])=[NH:2] → S/[NH+]=C(/C[N-]C#[N:1])[NH2:2] ([1,6] hydrogen shift): broken N1-H3; formed N2-H3; Ea = 26.3 ± 0.6 kcal/mol   energy change 16.6 ± 0.6 kcal/mol

N=C(CN=[C:2]=[NH:1])[NH:3]S → N=C1CN=[C:2]([NH2:1])[N:3]1S (rearrangement): broken N3-H4; formed N1-H4, C2-N3; Ea = 50.1 ± 0.6 kcal/mol   energy change -21.7 ± 0.6 kcal/mol

N=C(C[N:2]=[C:1]=N)[NH:3]S → N=C1C[NH:2][C:1](=N)[N:3]1S (rearrangement): broken N3-H4; formed C1-N3, N2-H4; Ea = 58.8 ± 0.6 kcal/mol   energy change -18.5 ± 0.6 kcal/mol

N=C=N[CH2:1]C(NS)=[NH:2] → N=C=N/[CH:1]=C(\NS)[NH2:2] ([1,3] hydrogen shift): broken C1-H3; formed N2-H3; Ea = 60.2 ± 0.6 kcal/mol   energy change 6.0 ± 0.6 kcal/mol

N=C(C[N:2]=C=[NH:1])NS → N=C(C[NH:2]C#[N:1])NS (rearrangement): broken N1-H3; formed N2-H3; Ea = 79.0 ± 0.6 kcal/mol   energy change -2.7 ± 0.6 kcal/mol

---

CC1=CN=[N:1]C1.CN(CO)[CH3:2] → CC1=C[N-][NH:1]C1.C[N+](CO)=[CH2:2] (hydrogen transfer between molecules): broken C2-H3; formed N1-H3; Ea = 43.3 ± 2.1 kcal/mol   energy change 40.9 ± 2.1 kcal/mol

CN(C)C[OH:3].C[C:1]1=[CH:2]N=NC1 → CN(C)C[O:3][C@H:2]1N=NC[C@@H:1]1C (addition): broken O3-H4; formed C1-H4, C2-O3; Ea = 61.1 ± 0.8 kcal/mol   energy change -12.2 ± 0.8 kcal/mol

---

CC[C:1](C)([SiH3:2])[O:3][NH:4]C → CC[C:1](C)=[O:3].C[NH:4][SiH3:2] (fragmentation): broken C1-Si2, O3-N4; formed Si2-N4; Ea = 39.2 ± 0.6 kcal/mol   energy change -45.6 ± 0.6 kcal/mol

CCC(C)([SiH3])[O:1][NH:2][CH3:3] → CCC(C)([SiH3])[OH:1].[NH:2]=[CH2:3] (fragmentation): broken O1-N2, C3-H4; formed O1-H4; Ea = 59.9 ± 0.6 kcal/mol   energy change -15.4 ± 0.6 kcal/mol

CN[O:3][C:2](C)([SiH3])[CH2:1]C → C/[CH:1]=[C:2](/C)[SiH3].CN[OH:3] (fragmentation): broken C1-H4, C2-O3; formed O3-H4; Ea = 66.4 ± 0.6 kcal/mol   energy change 15.0 ± 0.6 kcal/mol